Lowest calculated barriers found (gas phase, electronic energies; products apart; closed-shell steps only; machine-learned potential)

reaction, barrier, reaction energy (kcal/mol)
C[C@@H]1[C@H](O)[C@@H](O)[C@H]1NO>>C[C@H]1C(=N)[C@H](O)[C@H]1O.O,63 ± 1,-26 ± 1
C[C@@H]1[C@H](O)[C@@H](O)[C@H]1NO>>C[C@@H](/C=N/O)[C@H](O)[CH-][OH2+],69 ± 1,+60 ± 1
C[C@@H]1[C@H](O)[C@@H](O)[C@H]1NO>>CC[C@H](NO)[C@H](O)C=O,79 ± 1,-12 ± 1
C[C@@H]1[C@H](O)[C@@H](O)[C@H]1NO>>C[C@@H]1C=C(O)[C@H]1NO.O,79 ± 1,+13 ± 1
C[C@@H]1[C@H](O)[C@@H](O)[C@H]1NO>>C[C@H](C=O)[C@@H](CO)NO,82 ± 1,-10 ± 1
BN(C)C(C)(N)SC=C>>BN(C)C(C)=N.CC=S,29 ± 1,+5 ± 1
BN(C)C(C)(N)SC=C>>C[C@@H]1BN(C)[C@](C)(N)S1,66 ± 1,-34 ± 1
BN(C)C(C)(N)SC=C>>BN(C)[C@@]1(C)N[C@H](C)S1,70 ± 1,-3 ± 1
CC(=O)CC(O)C1CC1>>C=C(C)O.O=CC1CC1,38 ± 1,+24 ± 1
CC(=O)CC(O)C1CC1>>C/C(O)=C/C(O)C1CC1,73 ± 1,+9 ± 1
CC(=O)CC(O)C1CC1>>CC(=O)CC=C1CC1.O,84 ± 1,+26 ± 1
CC(=O)CC(O)C1CC1>>C.O=C1CC(C2CC2)O1,87 ± 1,+11 ± 1
CC(=O)CC(O)C1CC1>>C.O=C=CC(O)C1CC1,91 ± 1,+29 ± 1
CC(=O)CC(O)C1CC1>>CC(C)=O.O=CC1CC1,98 ± 1,+13 ± 1
C/C=C(\Br)C1CSC1>>C=C(CS)/C(Br)=C/C,63 ± 2,+3 ± 1
C/C=C(\Br)C1CSC1>>Br.CC=C=C1CSC1,65 ± 1,+34 ± 1
C/C=C(\Br)C1CSC1>>C/C=C1/CSCC1Br,72 ± 1,-15 ± 1
C=C1CN=C(C#CO)CN1>>C=C1CNC(=C=C=O)CN1,32 ± 1,-25 ± 1
C=C1CN=C(C#CO)CN1>>CC1=NCC(C#CO)=NC1,60 ± 1,-9 ± 1
C=C1CN=C(C#CO)CN1>>C=C1CN=C(C=C=O)CN1,62 ± 1,-33 ± 1
C=C1CN=C(C#CO)CN1>>C=C(CN=C=C=C=O)NC,77 ± 2,-12 ± 1
N[C@@H](F)C[C@@]1(F)CO1>>F.N=CCC1(F)CO1,47 ± 1,+17 ± 1
N[C@@H](F)C[C@@]1(F)CO1>>N[C@@H](F)C[C@H](F)C=O,57 ± 1,-15 ± 1
N[C@@H](F)C[C@@]1(F)CO1>>CC1(F)CO1.N=CF,108 ± 1,+20 ± 1